Computed reactions, easiest found (gas phase, electronic energies; reactants and products apart; closed-shell steps only; from a machine-learned potential)

**CSC(C)NN.SC1=CC1Br**

| product | barrier (kcal/mol) | reaction energy (kcal/mol) | kind |
|---|---|---|---|
| CSC(C)[NH+](N)C1[C-](S)C1Br | 23.8 ± 0.8 | 21.4 ± 0.8 | addition |

---

**CC/C=C(/O)S.COC(=O)OO**

| product | barrier (kcal/mol) | reaction energy (kcal/mol) | kind |
|---|---|---|---|
| CCC(O)C(=O)S.COC(=O)O | 12.8 ± 0.9 | -82.0 ± 0.8 |  |

---

**CP(N)C(C)(C)O**

| product | barrier (kcal/mol) | reaction energy (kcal/mol) | kind |
|---|---|---|---|
| C=C(C)P(C)N.O | 63.7 ± 0.5 | 14.6 ± 0.5 | loss of water |
| CC(C)=O.CPN | 76.5 ± 0.5 | 14.9 ± 0.5 | loss of acetone |
| C.CC(C)(O)P=N | 85.5 ± 0.5 | 25.1 ± 0.5 | loss of methane |
| C.CC([O-])=P(C)=[NH2+] | 86.4 ± 0.5 | 8.6 ± 0.5 | loss of methane |

---

**NNC(F)F**

| product | barrier (kcal/mol) | reaction energy (kcal/mol) | kind |
|---|---|---|---|
| F.N/N=C\F | 50.5 ± 0.3 | 11.1 ± 0.3 | loss of hydrogen fluoride |
| N.N=C(F)F | 82.6 ± 0.4 | -9.6 ± 0.3 | loss of ammonia |
| NC(F)NF | 84.3 ± 0.4 | 27.2 ± 0.3 |  |
| N=CF.NF | 105.4 ± 2.1 | 45.9 ± 0.3 |  |

---

**N/C=C(\F)CO.NC1=[S+][BH2-]1**

| product | barrier (kcal/mol) | reaction energy (kcal/mol) | kind |
|---|---|---|---|
| NC(=S)[BH2-]C(F)(C=[NH2+])CO | 6.4 ± 0.7 | -14.9 ± 0.7 |  |
| B[C@@H](N)S[C@](F)(C=N)CO | 34.3 ± 0.7 | 10.3 ± 0.7 |  |
| N=CC(F)(CO)S[BH2-]C=[NH2+] | 43.5 ± 0.7 | -15.7 ± 0.7 |  |

---

**C=C(N)OCO.S=C=NC1CC1**

| product | barrier (kcal/mol) | reaction energy (kcal/mol) | kind |
|---|---|---|---|
| CC(N)(OCO)C(=S)N=C1CC1 | 46.4 ± 0.9 | 4.5 ± 0.8 | addition |
| N[C@@H](C[C@@H]1C[C@@H]1N=C=S)OCO | 107.8 ± 0.9 | -22.8 ± 0.8 | addition |

---

**CC/C=C(/N)C1CC1**

| product | barrier (kcal/mol) | reaction energy (kcal/mol) | kind |
|---|---|---|---|
| CCCC(=N)C1CC1 | 62.8 ± 0.6 | -6.0 ± 0.6 | [1,3] hydrogen shift |
| C=CC/C(N)=C\CC | 65.1 ± 2.1 | -6.2 ± 0.6 |  |
| C.C=CC(N)=C1CC1 | 76.7 ± 2.1 | 26.6 ± 0.6 | loss of methane |
| C=C/C(N)=C\CCC | 96.1 ± 2.1 | -8.6 ± 0.6 |  |

---

**NCN(N)C(N)CF**

| product | barrier (kcal/mol) | reaction energy (kcal/mol) | kind |
|---|---|---|---|
| N=CCF.NCNN | 60.0 ± 0.6 | 22.0 ± 0.6 |  |
| C=N.NNC(N)CF | 60.1 ± 0.6 | 21.5 ± 0.6 |  |
| C=C(N)N(N)CN.F | 68.5 ± 0.6 | 7.0 ± 0.6 | loss of hydrogen fluoride |
| NCN(N)C([NH3+])[CH-]F | 72.0 ± 0.6 | 65.2 ± 0.6 | [1,3] hydrogen shift |